Easiest reactions found, calculated (electronic energies, gas phase; relative to separate molecules; from a machine-learned potential, ±0.7 kcal/mol)

CC1C(N)=C1N.N[SiH]1CN1
- CN[SiH](N)CC1C(N)=C1N: ΔE -45.6 kcal/mol, Ea = 49.2 kcal/mol